Computed reactions, easiest found (gas phase, no zero-point energy; reactants and products apart)

reaction, barrier, reaction energy (kcal/mol)
C=C/C=C\Cl.Cl >> CC(Cl)/C=C\Cl  36.7 ± 0.5  -16.2 ± 0.4
C=C/C=C\Cl.Cl >> C/C=C\C(Cl)Cl  37.5 ± 0.4  -12.4 ± 0.4
C=C/C=C\Cl.Cl >> ClC/C=C\CCl  37.8 ± 0.4  -13.0 ± 0.4
C=C/C=C\Cl.Cl >> C=CC(Cl)CCl  42.1 ± 0.5  -14.6 ± 0.4
C=C/C=C\Cl.Cl >> Cl/C=C\CCCl  44.7 ± 0.4  -15.1 ± 0.4
C=C/C=C\Cl.Cl >> C=CCC(Cl)Cl  45.8 ± 0.4  -12.6 ± 0.4
C=C/C=C\Cl.Cl >> ClC/C=C/CCl  46.3 ± 0.4  -14.5 ± 0.4
C=C/C=C/CC=C.Cl >> C=CC/C=C/C(C)Cl  33.3 ± 0.6  -16.8 ± 0.6
C=C/C=C/CC=C.Cl >> C=CCC(Cl)/C=C/C  34.0 ± 0.6  -17.1 ± 0.6
C=C/C=C/CC=C.Cl >> C=C/C=C/CC(C)Cl  35.8 ± 0.6  -21.9 ± 0.6
C=C/C=C/CC=C.Cl >> C=CCCC(Cl)C=C  37.0 ± 0.6  -15.3 ± 0.6
C=C/C=C/CC=C.Cl >> C=CCC(Cl)CC=C  38.4 ± 0.6  -15.3 ± 0.6
C=C/C=C/CC=C.Cl >> C=CCC/C=C/CCl  40.9 ± 0.6  -14.2 ± 0.6
C=C/C=C/CC=C.Cl >> C=C/C=C/CCCCl  42.6 ± 0.6  -19.1 ± 0.6
C=C/C=C/CC=C.Cl >> C=CC/C=C/CCCl  44.6 ± 0.6  -14.7 ± 0.6
C=C/C=C/NC(C)=O.Cl >> C=CC/C=N/C(C)=O.Cl  20.4 ± 0.6  +12.2 ± 0.6
C=C/C=C/NC(C)=O.Cl >> CC(=O)NC/C=C\CCl  36.4 ± 0.6  -9.1 ± 0.6
C=C/C=C/NC(C)=O.Cl >> C/C(O)=[NH+]/[CH-]/C=C/CCl  43.9 ± 0.6  +38.0 ± 0.6
C=C/C=C/NC(C)=O.Cl >> C=CC(Cl)CNC(C)=O  44.0 ± 0.6  -12.5 ± 0.6
C=C/C=C/NC(C)=O.Cl >> CC(=O)N/C=C/CCCl  46.1 ± 0.6  -14.5 ± 0.6
C=C/C=C/CCl.Cl >> C/C=C\C(Cl)CCl  27.6 ± 0.5  -14.4 ± 0.5
C=C/C=C/CCl.Cl >> ClC/C=C\CCCl  32.8 ± 0.5  -13.8 ± 0.5
C=C/C=C/CCl.Cl >> CC(Cl)/C=C/CCl  37.2 ± 0.5  -16.4 ± 0.5
C=C/C=C/CCl.Cl >> C/C=C/C(Cl)CCl  37.4 ± 0.5  -16.9 ± 0.5
C=C/C=C/CCl.Cl >> C=CC(Cl)CCCl  40.1 ± 0.5  -15.8 ± 0.5
C=C/C=C/CCl.Cl >> C=CCC(Cl)CCl  42.4 ± 0.5  -14.1 ± 0.5
C=C/C=C/CCl.Cl >> ClC/C=C/CCCl  44.7 ± 0.5  -14.8 ± 0.5
C=C/C=C/c1ccc(C#N)cc1.Cl >> C=CCC(Cl)c1ccc(C#N)cc1  43.5 ± 0.9  -10.5 ± 0.9
C=C/C=C/P(C)C.Cl >> C/C=C\C(Cl)P(C)C  23.6 ± 0.6  -14.6 ± 0.6
C=C/C=C/P(C)C.Cl >> CP(C)C/C=C\CCl  31.0 ± 0.6  -14.2 ± 0.6
C=C/C=C/P(C)C.Cl >> CC(Cl)/C=C/P(C)C  35.7 ± 0.6  -16.6 ± 0.6
C=C/C=C/P(C)C.Cl >> C=CC(Cl)CP(C)C  36.1 ± 0.6  -13.3 ± 0.6
C=C/C=C/P(C)C.Cl >> C/C=C/C(Cl)P(C)C  37.9 ± 0.6  -15.7 ± 0.6
C=C/C=C/P(C)C.Cl >> CP(C)C/C=C/CCl  41.1 ± 0.6  -15.1 ± 0.6
C=C/C=C/P(C)C.Cl >> C=CCC(Cl)P(C)C  41.8 ± 0.6  -13.7 ± 0.6
C=C/C=C/P(C)C.Cl >> CP(C)/C=C/CCCl  44.7 ± 0.6  -14.7 ± 0.6
C=C/C=C/C#CC.Cl >> CC#CC(Cl)/C=C\C  28.2 ± 0.6  -8.8 ± 0.6
C=C/C=C/C#CC.Cl >> C=CC(Cl)C=C=CC  31.9 ± 0.6  -8.6 ± 0.6
C=C/C=C/C#CC.Cl >> CC#C/C=C/C(C)Cl  34.2 ± 0.6  -16.1 ± 0.6
C=C/C=C/C#CC.Cl >> C=CCC=C=C(C)Cl  41.2 ± 0.6  -8.2 ± 0.6
C=C/C=C/C#CC.Cl >> CC#C/C=C/CCCl  44.8 ± 0.6  -14.1 ± 0.6
C=C/C=C/C#CC.Cl >> CC#CC/C=C/CCl  45.8 ± 0.6  -11.3 ± 0.6
C#N.C=C/C=C\[SiH3] >> [SiH3]C1C=CCC=N1  30.8 ± 0.5  -23.8 ± 0.5
C#N.C=C/C=C\[SiH3] >> C/C=C\C([SiH3])C#N  35.3 ± 0.5  -27.6 ± 0.5
C#N.C=C/C=C\[SiH3] >> N=CCC=C=C[SiH3]  43.2 ± 0.5  +1.4 ± 0.5
C#N.C=C/C=C\[SiH3] >> C=CC(C=[SiH2])N=C  47.5 ± 0.5  +21.6 ± 0.5
C#N.C=C/C=C\[SiH3] >> C=CC(C=N)C=[SiH2]  49.9 ± 0.5  +14.0 ± 0.5
C#N.C=C/C=C/c1ccc(N)cc1 >> Nc1ccc(C2C=CCC=N2)cc1  26.8 ± 0.9  -19.0 ± 0.9
C#N.C=C/C=C\CF >> FCC1C=CCC=N1  31.2 ± 0.6  -26.2 ± 0.6
C#N.C=C/C=C\CF >> FCC1C=CCN=C1  32.0 ± 0.6  -24.3 ± 0.6
C#N.C=C/C=C\CF >> N#CC/C=C\CCF  38.4 ± 0.6  -27.7 ± 0.6
C#N.C=C/C=C\CF >> C=CC(C=N)/C=C/F  39.4 ± 0.6  -5.3 ± 0.6
C#N.C=C/C=C\CF >> C=C=CC(C=N)CF  44.2 ± 0.6  +3.7 ± 0.6
C#N.C=C/C=C/CN >> NCC1C=CCC=N1  25.4 ± 0.6  -24.9 ± 0.6
C#N.C=C/C=C/CN >> C/C=C\C(C#N)CN  32.7 ± 0.6  -26.2 ± 0.6
C#N.C=C/C=C/CN >> C=CC(C=N)/C=C\N  36.1 ± 0.6  -11.9 ± 0.6
C#N.C=C/C=C/CN >> C=CC(/C=C\N)N=C  42.8 ± 0.6  -2.9 ± 0.6
C#N.C=C/C=C/c1cccs1 >> C1=CC(c2cccs2)C=NC1  28.7 ± 0.8  -18.1 ± 0.8
C#N.C=C/C=C/c1cccs1 >> C/C=C\C(C#N)c1cccs1  41.7 ± 0.8  -18.4 ± 0.8
C#N.C=C/C=C/c1cccs1 >> C=C/C=C/[C@@]12C=C[C@@H](C=N1)S2  45.8 ± 0.8  +25.2 ± 0.8